Loss of hydrogen fluoride, calculated barrier and reaction energy (gas phase, electronic energies; products apart; closed-shell steps only)

(barrier, reaction energy; kJ/mol)
CC1N=CC(F)(F)N1>>CC1N=CC(F)=N1.F  201 ± 2  42 ± 2
C[C@](F)([C@H](P)Cl)[C@@H]1NC=CO1>>C=C([C@H](P)Cl)[C@@H]1NC=CO1.F  251 ± 3  73 ± 3
O=C=C(Cl)[C@]1(Cl)C[C@@H]1F>>F.O=C=C(Cl)C1(Cl)C=C1  326 ± 3  131 ± 3
C[C@H]1[C@H](Br)[C@]1(F)N=C=O>>CC1C(Br)=C1N=C=O.F  318 ± 3  150 ± 3
C=CSF>>C=C=S.F  260 ± 1  -4 ± 1
C[C@H](F)[C@@H]1CN[C@@H]1N>>C=C[C@@H]1CN[C@@H]1N.F  240 ± 2  64 ± 2
C[C@@H]1C[C@H](F)[C@H](S)C1>>C[C@@H]1C=C[C@H](S)C1.F  236 ± 2  55 ± 2
C[C@H]1C=C[C@@H](F)[C@@H]1CS>>C[C@H]1C=C=C[C@@H]1CS.F  330 ± 3  317 ± 3